Computed reactant, transition state and product (gas phase, no zero-point energy; machine-learned potential, ±0.6 kcal/mol)

C=C(F)C(=S)C(C)(N)O → C=C(F)C(=S)C(C)=O.N (loss of ammonia)

Reactant (Å):
C 0.102 -1.386 -2.555
C 0.443 -0.864 -1.380
F 1.715 -0.485 -1.176
C -0.466 -0.627 -0.243
S -1.720 -1.623 0.032
C -0.156 0.603 0.631
C 0.958 0.266 1.617
N -1.369 1.064 1.264
O 0.324 1.644 -0.201
H -0.915 -1.697 -2.726
H 0.839 -1.485 -3.336
H 0.652 -0.565 2.251
H 1.136 1.146 2.235
H 1.878 0.012 1.101
H -1.147 1.560 2.117
H -1.979 0.287 1.484
H -0.464 2.124 -0.473

Transition state (Å), 37 kcal/mol above it:
C 0.249 -1.705 -2.437
C 0.499 -0.944 -1.373
F 1.735 -0.444 -1.213
C -0.464 -0.571 -0.324
S -1.884 -1.358 -0.163
C -0.068 0.656 0.507
C 1.039 0.383 1.513
N -1.303 1.198 1.226
O 0.103 1.718 -0.333
H -0.736 -2.116 -2.580
H 1.030 -1.896 -3.156
H 0.774 -0.426 2.197
H 1.220 1.298 2.077
H 1.952 0.125 0.989
H -1.152 1.415 2.204
H -2.130 0.614 1.097
H -1.029 2.025 0.415

Product (Å), at 5 kcal/mol:
C 0.748 -2.065 -2.591
C 0.898 -1.071 -1.718
F 2.052 -0.373 -1.686
C -0.072 -0.596 -0.732
S -1.511 -1.287 -0.438
C 0.333 0.651 0.033
C 1.093 0.438 1.304
N -1.991 1.470 2.116
O -0.004 1.730 -0.396
H -0.180 -2.611 -2.601
H 1.541 -2.315 -3.277
H 0.385 0.093 2.058
H 1.529 1.379 1.628
H 1.865 -0.319 1.170
H -2.704 1.818 2.742
H -2.436 0.790 1.510
H -1.715 2.241 1.520

Changing bonds at start, saddle and product (Å; atoms numbered as listed): C6–N8 1.44, 1.53, 3.23; O9–H17 0.96, 1.39, 2.62; N8–H17 2.23, 1.19, 1.01


O=[N+]([O-])COS(=O)(=O)[O-] → O=S(=O)([O-])O/C=[N+](/[O-])O

Reactant (Å):
C 0.342 0.021 -0.856
O -0.243 1.002 -0.121
S -1.412 0.411 0.953
O -2.444 -0.068 0.067
O -1.715 1.599 1.690
O -0.705 -0.630 1.657
N 1.680 -0.441 -0.270
O 2.162 -1.428 -0.820
O 2.199 0.193 0.619
H -0.246 -0.889 -0.939
H 0.625 0.395 -1.838

Transition state (Å), 38 kcal/mol above it:
C 0.284 -0.060 -0.959
O -0.195 1.004 -0.139
S -1.295 0.559 0.884
O -2.436 0.064 0.195
O -1.454 1.614 1.816
O -0.581 -0.627 1.623
N 1.613 -0.326 -0.797
O 2.199 -0.938 -1.727
O 2.193 -0.044 0.281
H -0.032 -1.066 0.941
H -0.055 -0.017 -1.978

Product (Å), at 9 kcal/mol:
C 0.242 0.201 -1.082
O -0.151 1.100 -0.157
S -1.248 0.540 0.993
O -2.305 -0.053 0.227
O -1.550 1.747 1.695
O -0.436 -0.418 1.729
N 1.251 -0.603 -0.879
O 1.772 -1.358 -1.728
O 1.833 -0.616 0.382
H 1.065 -0.527 1.006
H -0.231 0.148 -2.046

Bond lengths, start to saddle to product (Å; atoms in order): C1–H10 1.09, 2.17, 2.36; O9–H10 3.09, 2.54, 0.99


C[Si](C)(C)CC(C#N)CO → C=O.C[Si](C)(C)CC=C=N (loss of formaldehyde)

Reactant (Å):
C -0.284 0.822 -0.160
C -0.744 0.121 -1.444
C -1.394 -1.164 -1.160
N -1.965 -2.147 -0.940
Si 0.935 -0.111 0.942
C 1.792 1.158 2.012
C 2.184 -0.982 -0.142
C 0.045 -1.347 2.017
C -1.728 0.974 -2.259
O -2.912 1.258 -1.549
H -1.166 1.104 0.419
H 0.195 1.758 -0.463
H 0.119 -0.092 -2.080
H 1.073 1.693 2.634
H 2.327 1.892 1.410
H 2.513 0.681 2.678
H 2.954 -1.455 0.470
H 2.682 -0.290 -0.821
H 1.718 -1.767 -0.740
H 0.751 -1.880 2.655
H -0.499 -2.082 1.425
H -0.675 -0.844 2.667
H -1.943 0.479 -3.210
H -1.256 1.933 -2.466
H -3.416 0.446 -1.465

Transition state (Å), 53 kcal/mol above it:
C -0.120 0.823 -0.151
C -0.840 -0.027 -1.168
C -1.837 -0.877 -0.805
N -2.946 -1.306 -0.677
Si 1.199 -0.114 0.826
C 2.075 1.098 1.942
C 2.409 -0.883 -0.371
C 0.361 -1.438 1.838
C -2.419 1.185 -2.076
O -3.582 0.715 -1.908
H -0.840 1.249 0.553
H 0.349 1.663 -0.670
H -0.272 -0.339 -2.037
H 1.376 1.577 2.629
H 2.570 1.881 1.367
H 2.835 0.596 2.542
H 3.197 -1.413 0.166
H 2.885 -0.127 -0.996
H 1.917 -1.603 -1.027
H 1.094 -2.001 2.418
H -0.179 -2.146 1.210
H -0.354 -1.004 2.539
H -1.948 1.097 -3.057
H -2.080 2.013 -1.449
H -3.542 -0.460 -1.211

Product (Å), at 41 kcal/mol:
C -0.021 0.722 -0.101
C -0.695 -0.184 -1.103
C -1.888 -0.706 -0.925
N -2.972 -1.236 -0.707
Si 1.299 -0.192 0.891
C 2.175 1.029 2.003
C 2.520 -0.961 -0.295
C 0.464 -1.514 1.906
C -2.888 1.656 -2.397
O -3.980 1.171 -2.209
H -0.760 1.127 0.594
H 0.430 1.576 -0.615
H -0.150 -0.499 -1.984
H 1.476 1.509 2.689
H 2.666 1.811 1.424
H 2.938 0.532 2.603
H 3.308 -1.488 0.245
H 2.997 -0.206 -0.921
H 2.031 -1.683 -0.951
H 1.193 -2.087 2.481
H -0.084 -2.208 1.268
H -0.247 -1.079 2.610
H -2.318 1.451 -3.314
H -2.423 2.333 -1.669
H -3.764 -0.715 -1.091

Changing bonds at start, saddle and product (Å; atoms numbered as listed): C2–C9 1.54, 2.19, 3.14; O10–H25 0.96, 1.37, 2.20; N4–H25 3.02, 1.16, 1.02